Calculated reactions (gas phase, electronic energies; reactants and products apart)

reactant: C[C@H]1[C@@H:1](CN)[N:2]1[NH:3]/C=[CH:4]\O
product: CC1[C:1](CN)=[N:2]1.O[CH2:4]C=[NH:3]
bonds: broken C1–H5, N2–N3; formed C4–H5
barrier: 39.6 ± 0.7 kcal/mol
reaction energy: 2.4 ± 0.7 kcal/mol

* * *

reactant: CC1=[CH:1]CC[CH:2]1[CH2:3][OH:4]
product: CC1=[CH:2]CC[CH2:1]1.[CH2:3]=[O:4]
bonds: broken C2–C3, O4–H5; formed C1–H5
barrier: 46.9 ± 0.3 kcal/mol
reaction energy: 20.9 ± 0.3 kcal/mol

reactant: C[C:1]1=[CH:2]CCC1C[OH:3]
product: C[C@@:1]12[C@@H](CC[CH2:2]1)C[O:3]2
bonds: broken O3–H4; formed C1–O3, C2–H4
barrier: 68.7 ± 0.3 kcal/mol
reaction energy: 5.5 ± 0.3 kcal/mol

reactant: C[C:1]1=[CH:2]CCC1C[OH:3]
product: C[C@H:1]1[C@H]2CC[C@@H:2]1[O:3]C2
bonds: broken O3–H4; formed C1–H4, C2–O3
barrier: 80.9 ± 0.3 kcal/mol
reaction energy: -1.3 ± 0.3 kcal/mol

* * *

reactant: BN[C:1](C)=[CH2:2].[SiH3][CH2:3]/N=[CH:4]\Br
product: BN[C@H:1](C)[CH2:2][C@@H:4](Br)/N=[CH:3]/[SiH3]
bonds: broken C3–H5; formed C1–H5, C2–C4
barrier: 33.6 ± 0.7 kcal/mol
reaction energy: -15.5 ± 0.7 kcal/mol

reactant: BN[C:1](C)=[CH2:2].[SiH3]C/N=[CH:3]\[Br:4]
product: BN[C:1](C)([CH2:2]/[CH:3]=N\C[SiH3])[Br:4]
bonds: broken C3–Br4; formed C1–Br4, C2–C3
barrier: 35.8 ± 0.7 kcal/mol
reaction energy: -16.2 ± 0.7 kcal/mol

reactant: BN[C:1](C)=[CH2:2].[SiH3][CH2:3]/N=[CH:4]\Br
product: BN[C:1](C)([CH3:2])[CH:4](Br)/N=[CH:3]\[SiH3]
bonds: broken C3–H5; formed C1–C4, C2–H5
barrier: 38.1 ± 0.7 kcal/mol
reaction energy: -15.0 ± 0.7 kcal/mol

reactant: BN[C:1](C)=[CH2:2].Br/C=N\C[SiH3:3]
product: BN[CH:1](C)[CH2:2][SiH2:3]C/N=C\Br
bonds: broken Si3–H4; formed C1–H4, C2–Si3
barrier: 53.7 ± 0.7 kcal/mol
reaction energy: -28.2 ± 0.7 kcal/mol

reactant: B[NH:1]C(=C)C.Br/C=N\[CH2:3][SiH3:2]
product: B[N:1](C(=C)C)[SiH3:2].Br/C=N\[CH3:3]
bonds: broken N1–H4, Si2–C3; formed N1–Si2, H4–C3
barrier: 71.4 ± 0.7 kcal/mol
reaction energy: -7.7 ± 0.7 kcal/mol

* * *

reactant: C1NOC12[N:3]=[N:4]2.F[CH:1]1N=[CH:2]CN1
product: F[C:1]1=N[C@H:2]([N:3]2[C@]3(CNO3)[NH:4]2)CN1
bonds: broken C1–H5; formed C2–N3, H5–N4
barrier: 33.9 ± 0.9 kcal/mol
reaction energy: -25.5 ± 0.8 kcal/mol